Hydrogen transfer between molecules, calculated barrier and reaction energy (gas phase, no zero-point energy; relative to separate molecules; products in contact; machine-learned potential, ±0.9 kcal/mol)

(barrier, reaction energy; kcal/mol)
- N#CCC1=CC(=O)OC1=O.c1ccncc1 → N#C/C=C1\C=C([O-])OC1=O.c1cc[nH+]cc1: 14.6, 11.5
- CC#CC1=CC(=O)OC1=O.c1ccncc1 → C=C=C=C1C=C([O-])OC1=O.c1cc[nH+]cc1: 29.2, 28.1
- O=C1PCC1Cl.SC1=NCCS1 → SC1=[NH+]CCS1.[O-]C1=PCC1Cl: 9.0, 7.7
- C=CN(C)C.NC1=CC(=O)OC1=O → CC=[N+](C)C.N=C1C=C([O-])OC1=O: 19.5, 14.9
- C=CC1=CC(=O)OC1=O.CN → C/C=C1\C=C([O-])OC1=O.C=[NH2+]: 33.0, 32.1
- CNC.O=C1C=CC(=O)O1 → C[NH2+]C.O=C1C=C=C([O-])O1: 34.6, 34.0